Substituent effects on [R]c1ccccn1 with methylborane (addition), computed (electronic energies, gas phase; relative to separate molecules; lowest routes found; machine-learned potential, ±0.7 kcal/mol)

R = dimethylphosphino: BC.CP(C)c1ccccn1 → CB[C@@H]1C=C[C@@H](P(C)C)N=C1

| R | barrier (kcal/mol) | reaction energy (kcal/mol) |
|---|---|---|
| amino | 26.2 | 5.4 |
| methylthio | 29.8 | 2.3 |
| hydroxy | 29.8 | 6.2 |
| methyl | 29.9 | -0.2 |
| dimethylphosphino | 30.7 | -1.7 |
| trimethylsilyl | 30.8 | -1.2 |
| formyl | 34.9 | 1.0 |